Calculated reactions (gas phase, electronic energies; products apart; closed-shell steps only; from a machine-learned potential)

reactant: C[C@H](F)[C@H:1](C)[NH:2][Cl:3]
product: CC(F)[C:1](C)=[NH:2].[ClH:3]
bonds: broken C1-H4, N2-Cl3; formed Cl3-H4
barrier: 58.7 ± 2.1 kcal/mol
reaction energy: -13.2 ± 0.5 kcal/mol

reactant: C[C@@H:1](F)[C@@H:2](C)[NH:3][Cl:4]
product: C[CH:1](F)/[N:3]=[CH:2]/C.[ClH:4]
bonds: broken C1-C2, N3-Cl4, N3-H5; formed C1-N3, Cl4-H5
barrier: 67.0 ± 0.5 kcal/mol
reaction energy: -12.0 ± 0.5 kcal/mol

reactant: C[C@@H:1]([F:2])[C@@H:3](C)NCl
product: C/[CH:1]=[C:3](\C)NCl.[FH:2]
bonds: broken C1-F2, C3-H4; formed F2-H4
barrier: 68.6 ± 0.5 kcal/mol
reaction energy: 13.8 ± 0.5 kcal/mol

reactant: C[C@@H](F)[C@@H:1]([CH3:2])[NH:3][Cl:4]
product: CC(F)/[CH:1]=[N:3]/[CH3:2].[ClH:4]
bonds: broken C1-C2, N3-Cl4, N3-H5; formed C2-N3, Cl4-H5
barrier: 69.7 ± 0.5 kcal/mol
reaction energy: -3.9 ± 0.5 kcal/mol